Computed reactions and their energies (electronic energies, gas phase; products apart; from a machine-learned potential, ±0.6 kcal/mol)

CC#CN(C)P(C)C
  C=PC.CC=C=NC   reaction energy +25.1 kcal/mol
  C=[N+](/[C-]=C/C)P(C)C   reaction energy +31.2 kcal/mol
  CN=C=C(C)P(C)C   reaction energy -9.2 kcal/mol
  C/C=C1\CP(C)N1C   reaction energy -18.2 kcal/mol


CC(=N)OCC(C)=O
  C=C(O)COC(C)=N   reaction energy +7.6 kcal/mol
  CC(=N)O/C=C(\C)O   reaction energy +12.8 kcal/mol


CC[C@@](C)(Cl)C[C@H]1C=N1
  [C-]#[N+]CCC(C)(Cl)CC   reaction energy -20.9 kcal/mol
  CCC(C)(Cl)CCC#N   reaction energy -44.0 kcal/mol
  C=C(CC)CC1C=N1.Cl   reaction energy +21.1 kcal/mol
  C/C=C(\C)CC1C=N1.Cl   reaction energy +20.8 kcal/mol
  C/C=C(/C)CC1C=N1.Cl   reaction energy +20.3 kcal/mol


CCC/C(C)=C(\S)CC
  CCCC(C)C(=S)CC   reaction energy -2.4 kcal/mol
  C=C(C)C(=S)CC.CC   reaction energy +17.4 kcal/mol